Computed barriers and reaction energies (electronic energies, gas phase; relative to the pair in contact; products in contact; machine-learned potential)

C=C[CH2:1]C=C.[F-:2]>>C=C[CH-:1]C=C.[FH:2]
broken C1–H3; formed H3–F2
Ea = 0.12 ± 0.02 eV, energy change -0.05 ± 0.02 eV

C(C[CH:1]=[CH2:2])=[CH2:3].[F-]>>C1=[CH:3][CH2:2][CH2:1]C1.[F-]
broken C3–H4; formed C1–H4, C2–C3
Ea = 2.09 ± 0.02 eV, energy change -0.53 ± 0.02 eV

C=C[CH2:2][CH:1]=C.[F-:3]>>C=[CH:1][F:3].[CH2-]C=[CH2:2]
broken C1–C2; formed C1–F3
Ea = 2.10 ± 0.02 eV, energy change 1.65 ± 0.02 eV

C=[CH:3][CH2:2]C=[CH2:1].[F-:4]>>C([CH2:1][F:4])=[CH2:2].C=[CH-:3]
broken C2–C3; formed C1–F4
Ea = 2.79 ± 0.02 eV, energy change 2.50 ± 0.02 eV

C(CC=[CH2:2])=[CH2:1].[F-:3]>>C(CC=[CH-:2])=[CH2:1].[FH:3]
broken C1–H4, C2–H5; formed C1–H5, H4–F3
Ea = 3.10 ± 0.02 eV, energy change 1.77 ± 0.02 eV

* * *

C=C[c:1]1ccc(C)cc1.[OH3+:2]>>C=C[CH:1]1C=C[C+](C)C=C1.[OH2:2]
broken O2–H3; formed C1–H3
Ea = 0.32 ± 0.02 eV, energy change 0.27 ± 0.02 eV

* * *

C=C[C:1](F)(F)[F:2].[OH3+:3]>>C=C[C+:1](F)F.[FH:2].[OH2:3]
broken C1–F2, O3–H4; formed F2–H4
Ea = 0.30 ± 0.02 eV, energy change 0.18 ± 0.02 eV

FC(F)(F)[CH:1]=[CH2:2].[OH3+:3]>>FC(F)(F)[CH2:1][CH2:2][OH2+:3]
broken O3–H4; formed C1–H4, C2–O3
Ea = 1.06 ± 0.02 eV, energy change -0.47 ± 0.02 eV

FC(F)(F)[CH:1]=[CH2:2].[OH3+:3]>>FC(F)(F)[CH:1]([CH3:2])[OH2+:3]
broken O3–H4; formed C1–O3, C2–H4
Ea = 1.10 ± 0.02 eV, energy change -0.22 ± 0.02 eV

* * *

[CH2:1]=[CH2:2].[O-:3][OH:4]>>[CH2:1]1[CH2:2][O:3]1.[OH-:4]
broken O3–O4; formed C1–O3, C2–O3
Ea = 0.42 ± 0.01 eV, energy change -1.85 ± 0.01 eV

C=[CH2:1].[O-:2][OH:3]>>C=[CH:1][O-:2].[OH2:3]
broken C1–H4, O2–O3; formed C1–O2, H4–O3
Ea = 1.28 ± 0.01 eV, energy change -4.20 ± 0.01 eV